Calculated reactions (gas phase, electronic energies; products apart; ±0.8 kcal/mol)

reactant: C=C=NC(=C(\Br)[CH3:2])/C(F)=[CH:1]/C
product: C=C=N/C(C(Br)=[CH2:2])=C(\F)[CH2:1]C
bonds: broken C2-H3; formed C1-H3
barrier: 42.7 kcal/mol
reaction energy: +3.5 kcal/mol

reactant: C=C=NC(=C(\Br)[CH3:3])/[C:1](=C/C)[F:2]
product: C=C=NC(C(Br)=[CH2:3])=[C:1]=CC.[FH:2]
bonds: broken C1-F2, C3-H4; formed F2-H4
barrier: 82.9 kcal/mol
reaction energy: +25.8 kcal/mol

reactant: C=C=NC(/C(F)=C/[CH3:1])=[C:2](/C)Br
product: C=C=N/C(=C(/F)C=[CH2:1])[CH:2](C)Br
bonds: broken C1-H3; formed C2-H3
barrier: 84.6 kcal/mol
reaction energy: -3.5 kcal/mol